C#C/C=C/C=C with 10 partners: lowest computed barriers found (electronic energies, gas phase; relative to separate molecules; from a machine-learned potential)

| partner | products | barrier (kcal/mol) | reaction energy (kcal/mol) |
|---|---|---|---|
| phosphaethene | C#CC1C=CCCP1 | 9.0 ± 0.6 | -41.4 ± 0.6 |
| 1-methoxybutadiene | C#C[C@@H]1C=CC[C@@H](C=C)[C@@H]1OC | 24.3 ± 0.6 | -31.5 ± 0.5 |
| hydrogen bromide | C=C/C=C/C(=C)Br | 28.3 ± 2.1 | -33.4 ± 0.5 |
| acetic acid | C#C[C@@H]1C=CC[C@](C)(O)O1 | 40.4 ± 0.4 | -1.8 ± 0.4 |
| methanol | C=C/C=C/C(=C)OC | 49.0 ± 0.3 | -35.8 ± 0.3 |
| methanethiol | C=C=CC(C=C)SC | 37.3 ± 2.1 | -17.6 ± 0.6 |
| methylenetrimethylphosphorane | C#CC1C(C=C)CP1(C)(C)C | 15.7 ± 0.8 | -10.0 ± 0.8 |
| silane | C#CC([SiH3])/C=C\C | 32.5 ± 0.5 | -24.8 ± 0.5 |
| furan | C#C[C@@H]1C=CC[C@H]2OC=C[C@@H]12 | 26.2 ± 0.4 | -21.3 ± 0.4 |
| methylborane | C=C/C=C/C(=C)BC | -0.5 ± 0.6 | -49.5 ± 0.6 |